Calculated relative energies of isomers, kcal/mol (electronic energies, gas phase; best shapes found; from a machine-learned potential, ±0.6 kcal/mol)

N[C@@H]1S/C1=C1\C[C@@H]1F  0.0
NCC(=S)C1=C(F)C1  9.6
NC/C(S)=C1C=C/1F  19.6
FC12CC1=C([S-])C[NH2+]2  26.3
NCC1=C2CC2(F)S1  33.2

---

Cc1on(F)c(=O)c1Br  0.0
CC1=C(Br)C2(F)ON2O1  5.4
CC(=O)C1(Br)C(=O)N1F  9.1
CC(=O)/C(Br)=C1/ON1F  33.0

---

C[C@]1(N2C[SiH2]2)C[C@@](F)(Cl)C1  0.0
C/C(CC(C)(F)Cl)=[N+]1/C[SiH-]1  0.1
CC1([NH+]2C[SiH-]2)CC(F)(Cl)C1  9.5

---

C=NC(=C)C[SiH2]Cl  0.0
ClCC1=NC[SiH2]C1  13.4
Cl/C=C1\C[SiH2]CN1  20.2
C=N/C(=C\[SiH3])CCl  38.7
C[SiH2]CN=C=CCl  41.8
C=C(CCl)/N=C\[SiH3]  42.4
ClCC1=[NH+]C[SiH-]C1  50.5
ClC[C@@H]1[C@H]2[SiH2]CN12  50.9